Computed reactions and their energies (gas phase, electronic energies; reactants and products apart; ±3 kJ/mol)

Start: NC(N)=C(O)S.ONCC1C=C1

| product | reaction energy (kJ/mol) | kind |
|---|---|---|
| NC(N)(C(=O)S)[C@@H]1C[C@H]1CNO | -261 | addition |
| N=C(N)[C@@](O)(S)[C@H]1C[C@@H]1CNO | -260 |  |

* * *

Start: C=C=N/C(C)=C\C(C)(C)SN

| product | reaction energy (kJ/mol) | kind |
|---|---|---|
| C=C1N=C(C)C1C(C)(C)SN | -24 | ring closure (ring of 4) |
| C=C=CC(C)(C)SN.CC#N | 30 |  |
| C=C1CC(C)=CC(C)=N1.[NH3+][S-] | 23 |  |
| C=C=NC1(C)CC(C)(C)SN1 | -52 |  |